Isomers by computed energy, kcal/mol (gas phase, electronic energies; best shapes found; machine-learned potential)

isomer,energy
C=[N+]1C(=S)CC=C1[O-],0.0
S=C1CC=C2OCN12,10.5 ± 2.1
C1=C2OCN2[C@@H]2S[C@H]12,20.0 ± 2.1